Calculated barriers (electronic energies, gas phase; relative to separate molecules; closed-shell steps only; machine-learned potential)

**Cn1[c-][n+](C)cc1-c1cccs1**

| product | barrier (kJ/mol) |
|---|---|
| C#Cc1cccs1.CN=C=NC | 307 ± 4 |

* * *

**C=C/C(ON)=C(/C)C#CS**

| product | barrier (kJ/mol) |
|---|---|
| CC1=C([C]S)CC=C1ON | 123 ± 3 |
| CC1=C=C(S)CC=C1ON | 141 ± 3 |
| C=C/C(ON)=C(/C)C1=CS1 | 174 ± 3 |

* * *

**COCCC[OH+][B-](F)(F)F**

| product | barrier (kJ/mol) |
|---|---|
| COCCCF.OB(F)F | 269 ± 4 |
| CF.OCCCOB(F)F | 322 ± 3 |

* * *

**CC(=O)CBr.CC(C)=C(C)O**

| product | barrier (kJ/mol) |
|---|---|
| CC(=O)C(C)(C)C(C)(O)CBr | 60 ± 3 |
| C=C(O)C(C)(C)C(C)(O)CBr | 125 ± 3 |
| C=C(C)[C@](C)(O)[C@](C)(O)CBr | 148 ± 3 |
| CC(=O)C(C)(C)OC(C)CBr | 175 ± 3 |
| C/C(=C/Br)OC(C)(C)C(C)O | 180 ± 3 |
| C/C(O)=C(\C)CC(C)(O)CBr | 307 ± 3 |

* * *

**C=N/C(=C\CN)CC**

| product | barrier (kJ/mol) |
|---|---|
| CCC(/C=C/N)=N/C | 127 ± 2 |
| CCC(/C=C\N)=N/C | 141 ± 2 |
| CCC1=CCNCN1 | 172 ± 3 |
| CCC1=NCNCC1 | 185 ± 2 |
| CC/C(=N/C)C1CN1 | 264 ± 9 |
| C=N/C(=[C-]\C[NH3+])CC | 293 ± 2 |

* * *

**NC1(C=C=O)NCO1**

| product | barrier (kJ/mol) |
|---|---|
| NC1=CC(=O)OCN1 | 74 ± 2 |
| C=O.N=C(N)C=C=O | 104 ± 2 |
| C=N.NC(=O)C=C=O | 171 ± 2 |
| C#CO.N=C1NCO1 | 178 ± 2 |

* * *

**COC(C)(N[SiH3])C(C)=C=O**

| product | barrier (kJ/mol) |
|---|---|
| CC(=N)C(C)=C=O.CO[SiH3] | 127 ± 3 |
| CO/C(C)=C(/C)C(=O)N[SiH3] | 131 ± 3 |
| C=C(N[SiH3])OC.CC#CO | 227 ± 3 |

* * *

**N=CC(=S)C(F)=S**

| product | barrier (kJ/mol) |
|---|---|
| FC(=S)C1=CNS1 | 135 ± 9 |
| N=C[C@@]12S[C@]1(F)S2 | 169 ± 2 |
| N=C1S/C1=C(\F)S | 205 ± 9 |
| FC(=S)[C@]12N[C@H]1S2 | 214 ± 2 |
| N=C=C(S)C(F)=S | 241 ± 9 |

* * *

**BrC1CC2=C1CO2**

| product | barrier (kJ/mol) |
|---|---|
| C=C1C(=O)CC1Br | 59 ± 2 |
| C=C1OC/C1=C\Br | 106 ± 2 |
| Br[C@H]1C[C@]12[C]OC2 | 128 ± 3 |

* * *

**CC(=S)/C(ON)=C(/N)ON**

| product | barrier (kJ/mol) |
|---|---|
| CC(=S)C(=O)C(=N)ON.N | 83 ± 9 |
| CC(=S)C(ON)C(=[NH2+])O[NH-] | 177 ± 3 |
| CC(=S)C(=C=N)ON.[NH3+][O-] | 223 ± 3 |

* * *

**C/C=C/C#CN(C)C**

| product | barrier (kJ/mol) |
|---|---|
| C=[N+](C)[C-]=C=CCC | 291 ± 3 |

* * *

**CC(C)=C(Cl)Br.COP/N=C\S**

| product | barrier (kJ/mol) |
|---|---|
| CO/P=N/[C@H](S)[C@](Cl)(Br)C(C)C | 111 ± 4 |
| COPN(C=S)C(Cl)(Br)C(C)C | 170 ± 4 |
| C=C(C)C(Cl)(Br)N(CS)POC | 207 ± 4 |